Computed activation energies (gas phase, no zero-point energy; relative to separate molecules; closed-shell steps only; machine-learned potential)

{"reactant": "C/C=C(/N)C1(N=O)CO1", "reactions_kcal_mol": [{"product": "C/C=C(/N)C#[N+][O-].C=O", "barrier": 28.4, "error": 2.1, "type": "retro-[2+1] cycloaddition"}]}

* * *

{"reactant": "O=C=C1OCC12C=CN2", "reactions_kcal_mol": [{"product": "O=C1NC=CC2=C1OC2", "barrier": 27.9, "error": 0.7, "type": "[1,3] shift of a group"}, {"product": "O=C=COCC1=CC=N1", "barrier": 61.4, "error": 0.8}]}

* * *

{"reactant": "CNC1N=CCCS1", "reactions_kcal_mol": [{"product": "C=C/N=C/NC.C=S", "barrier": 37.8, "error": 0.6, "type": "retro-[4+2] cycloaddition"}, {"product": "C/N=C\\N=C/CCS", "barrier": 40.5, "error": 0.6}, {"product": "CN/C=N/C1CCS1", "barrier": 43.2, "error": 0.6, "type": "[1,3] shift of a group"}, {"product": "C1=NCCCS1.C=N", "barrier": 45.1, "error": 0.6}, {"product": "CN/C=N/C=C\\CS", "barrier": 50.8, "error": 0.6}, {"product": "CN/C=N/CCC=S", "barrier": 53.3, "error": 0.6}, {"product": "C/N=C\\SCCC=N", "barrier": 56.1, "error": 0.6}]}

* * *

{"reactant": "C[C@@]12CO[C@](F)(Br)[C@@H]1N2", "reactions_kcal_mol": [{"product": "C=C(C)NC(Br)C(=O)F", "barrier": 55.7, "error": 0.6}, {"product": "CC1=NCC(F)(Br)OC1", "barrier": 70.7, "error": 0.6}, {"product": "C=C1CO[C@](F)(Br)[C@@H]1N", "barrier": 71.7, "error": 0.6}, {"product": "CC12COC(Br)=C1N2.F", "barrier": 75.3, "error": 0.6, "type": "loss of hydrogen fluoride"}, {"product": "C[C@]1(F)CO[C@]2(Br)N[C@H]12", "barrier": 88.5, "error": 0.7}]}

* * *

{"reactant": "C=C(F)N=S.CC(C=S)CO", "reactions_kcal_mol": [{"product": "C[C@@H](CO)[C@@H]1CC(F)=NSS1", "barrier": -0.4, "error": 2.1, "type": "[4+2] cycloaddition"}, {"product": "CC(C=S)COC/C(F)=N\\S", "barrier": 20.4, "error": 2.1, "type": "addition"}, {"product": "C/C(F)=N\\SOCC(C)C=S", "barrier": 25.2, "error": 2.1, "type": "addition"}]}

* * *

{"reactant": "CO/C=C1/C=CC(C)CN1O", "reactions_kcal_mol": [{"product": "COCC1=[N+]([O-])CC(C)C=C1", "barrier": 41.4, "error": 0.8, "type": "[1,4] hydrogen shift"}, {"product": "CO[C@@H](O)C1=NC[C@@H](C)C=C1", "barrier": 43.6, "error": 0.8, "type": "[1,3] shift of a group"}, {"product": "CO/C=C1/C=CC(C)C=N1.O", "barrier": 52.5, "error": 2.2, "type": "loss of water"}]}

* * *

{"reactant": "C=C(C)C/N=C(\\CCCl)OC", "reactions_kcal_mol": [{"product": "C=C1CNC(CCCl)(OC)C1", "barrier": 68.0, "error": 0.8}, {"product": "CO[C@@]1(CCCl)C[C@@H](C)C=N1", "barrier": 78.3, "error": 2.1}, {"product": "C=C(C)CN=C=CCCl.CO", "barrier": 80.5, "error": 0.8, "type": "loss of methanol"}, {"product": "COC1=NCC(C)(C)C1CCl", "barrier": 82.4, "error": 0.8}]}

* * *

{"reactant": "C=CCC(=O)Cl.O=C1NC1CF", "reactions_kcal_mol": [{"product": "O=C(Cl)CCCOC1=NC1CF", "barrier": 42.0, "error": 0.8, "type": "addition"}, {"product": "O=C(Cl)CCCN1C(=O)C1CF", "barrier": 58.5, "error": 0.8, "type": "addition"}]}